Calculated reaction energies (electronic energies, gas phase; relative to separate molecules; from a machine-learned potential, ±0.8 kcal/mol)

CCO[C:3]1=[CH:4]P1.CSSC([CH3:1])=[S:2] → CCO[C:3]1([S:2]C(SSC)=[CH2:1])P[CH2:4]1 (addition): broken C1–H5; formed S2–C3, H5–C4; reaction energy -31.3 kcal/mol

CCOC1=C[PH:3]1.CSSC([CH3:1])=[S:2] → CCOC1=C[PH2:3]1[S:2]C(SSC)=[CH2:1] (addition): broken C1–H4; formed S2–P3, H4–P3; reaction energy 11.2 kcal/mol

CCOC1=[CH:3][PH:4]1.CS[S:1][C:2](C)=S → CCO/C(=[CH:3]/[C:2](C)=S)[PH:4][S:1]SC (two become one): broken S1–C2, C3–P4; formed S1–P4, C2–C3; reaction energy -50.4 kcal/mol